Easiest reactions found, calculated (electronic energies, gas phase; products apart; closed-shell steps only; ±0.6 kcal/mol)

Start: BN(C(=C)C)C(C)(C)C

| product | reaction energy (kcal/mol) | barrier (kcal/mol) |
|---|---|---|
| BN=C(C)C.C=C(C)C | 14.3 | 55.4 |
| BNC(=C)C.C=C(C)C | 10.9 | 75.9 |
| B=NC(C)(C)C.C=CC | 14.0 | 77.8 |